Computed activation energies (electronic energies, gas phase)

CC1=CCC(Cl)C1=C=O
- CC1=CC=CC1=C=O.Cl: activation energy 38.3 ± 0.7 kcal/mol  (loss of hydrogen chloride)
- CC1=C(C=O)C(Cl)C=C1: activation energy 68.2 ± 0.6 kcal/mol  ([1,5] hydrogen shift)
- CC1=CC(Cl)C=C1.[C-]#[O+]: activation energy 79.9 ± 0.7 kcal/mol  (loss of carbon monoxide)
- C=C=CCC(Cl)C#CO: activation energy 83.5 ± 0.6 kcal/mol
- CC1=CCC(Cl)=C1C=O: activation energy 88.2 ± 2.1 kcal/mol  ([1,3] hydrogen shift)
C=C(C(C)=O)C(C)(O)CBr
- C=C1[C@@](C)(O)O[C@]1(C)CBr: activation energy 53.7 ± 0.7 kcal/mol
- C=C(O)C(=C)C(C)(O)CBr: activation energy 65.6 ± 0.7 kcal/mol  ([1,3] hydrogen shift)
- C=C(C(C)=O)/C(C)=C/Br.O: activation energy 71.9 ± 0.7 kcal/mol  (loss of water)
- C/C(O)=C/Br.C=C=C(C)O: activation energy 74.7 ± 0.7 kcal/mol
- C[C@](O)(CBr)[C@]1(C)CC1=O: activation energy 75.5 ± 0.7 kcal/mol
- C=C(C(C)=O)C(C)=O.CBr: activation energy 86.2 ± 0.7 kcal/mol  (loss of bromomethane)
- C=CC(C)=O.CC(=O)CBr: activation energy 90.4 ± 0.7 kcal/mol
C[C@@H]1C=C(Br)[C@@]1(C)N
- C/C=C/C(Br)=C(\C)N: activation energy 25.7 ± 0.6 kcal/mol  (ring opening)
- C=C1C(Br)=CC1C.N: activation energy 75.4 ± 0.6 kcal/mol  (loss of ammonia)
- CC1=C(Br)[C@H](N)[C@H]1C: activation energy 77.5 ± 0.6 kcal/mol  ([1,3] shift of a group)
- C[C@@H]1C[C@@]2(Br)N[C@@]12C: activation energy 80.5 ± 0.6 kcal/mol
C[C@]12C[Si@@]1(C(=S)Cl)C2
- C=C(C)C[Si](Cl)=C=S: activation energy 12.0 ± 0.6 kcal/mol
- C=C(C)[Si](=C)C(=S)Cl: activation energy 55.5 ± 0.6 kcal/mol